Easiest reactions found, calculated (gas phase, electronic energies; relative to separate molecules; ±0.8 kcal/mol)

product, barrier, reaction energy (kcal/mol)

Start: C=CC1CON1.CC1CCN=N1
C[C@H]1CC=NN1[C@@H](C)[C@H]1CON1	34.2	-25.9  (addition)
CC1=NN(CCC2CON2)CC1	37.1	-28.5  (addition)
C[C@H]1CC=NN1CC[C@H]1CON1	37.8	-25.1  (addition)